[R]CN=C=S with fluoride (substitution at carbon): computed barriers for 16 substituents R (electronic energies, gas phase; relative to the pair in contact; products in contact; lowest routes found; from a machine-learned potential)

R = 4-chlorophenyl: S=C=NCc1ccc(Cl)cc1.[F-] → FCc1ccc(Cl)cc1.N#C[S-]

R,barrier / kcal/mol,reaction energy / kcal/mol
chloro,22.4 ± 0.4,-21.5 ± 0.4
cyanomethyl,17.3 ± 0.6,-20.9 ± 0.6
ethyl,15.6 ± 0.5,-22.0 ± 0.5
4-fluorophenyl,19.2 ± 0.9,-18.8 ± 0.9
H,13.4 ± 0.3,-21.6 ± 0.4
2-hydroxyethyl,22.2 ± 0.6,-10.2 ± 0.6
4-methoxyphenyl,18.8 ± 0.9,-19.8 ± 0.9
cyclopropyl,19.2 ± 0.6,-18.9 ± 0.6
chloromethyl,18.2 ± 0.5,-20.9 ± 0.5
amino,17.5 ± 0.4,-25.0 ± 0.4
4-chlorophenyl,19.1 ± 0.8,-18.6 ± 0.9
cyclobutyl,18.6 ± 0.7,-19.7 ± 0.7
isopropenyl,18.4 ± 0.6,-19.3 ± 0.6
fluoromethyl,13.5 ± 0.5,-25.7 ± 0.5
isopropyl,18.9 ± 0.6,-19.9 ± 0.6
fluoro,15.4 ± 0.4,-28.5 ± 0.5